Computed activation energies (gas phase, electronic energies; relative to separate molecules; closed-shell steps only; from a machine-learned potential)

reactant: BrCC[C:2]1([F:1])CN=CC[CH2:3]1
product: BrCC[C:2]1=[CH:3]CC=NC1.[FH:1]
bonds: broken F1–C2, C3–H4; formed F1–H4
barrier: 257 ± 3 kJ/mol

reactant: FC1([CH2:1][CH2:2][Br:3])CCC=NC1
product: FC1([CH:1]=[CH2:2])CCC=NC1.[BrH:3]
bonds: broken C1–H4, C2–Br3; formed Br3–H4
barrier: 263 ± 3 kJ/mol

reactant: BrC[CH2:3][C:2]1([F:1])CCC=NC1
product: BrC/[CH:3]=[C:2]1/CCC=NC1.[FH:1]
bonds: broken F1–C2, C3–H4; formed F1–H4
barrier: 271 ± 3 kJ/mol

reactant: FC1(CCBr)CC[CH:1]=[N:2]C1
product: FC1(CCBr)CC[C:1][NH:2]C1
bonds: broken C1–H3; formed N2–H3
barrier: 359 ± 3 kJ/mol

reactant: FC1(C[CH2:1]Br)CC[CH:2]=[N:3]C1
product: F[C@@]12CC[C@@H:2]([C@H:1](Br)C1)[NH:3]C2
bonds: broken C1–H4; formed C1–C2, N3–H4
barrier: 401 ± 3 kJ/mol

---

reactant: CC1=[N:2][CH:3]1CCl.ClC(Cl)CS[CH3:1]
product: C/C([NH-:2])=[CH:3]/CCl.ClC(Cl)C[S+]=[CH2:1]
bonds: broken C1–H4, N2–C3; formed H4–N2
barrier: 254 ± 9 kJ/mol